Easiest reactions found, calculated (gas phase, electronic energies; machine-learned potential, ±0.6 kcal/mol)

Reactions of C/C(O)=C\C1CN1C
→ C=NC/C=C/C(C)O: activation energy 47.8 kcal/mol   energy change -9.3 kcal/mol